Calculated relative energies of isomers, kcal/mol (electronic energies, gas phase; best shapes found; machine-learned potential, ±0.6 kcal/mol)

isomer,energy
O=[N+]([O-])NC1CCCO1,0.0
[O-]/[N+](O)=N\C1CCCO1,8.7
N=CCCCO[N+](=O)[O-],22.9

isomer,energy
CC1CC=C(Cl)CC1,0.0
C[C@H]1CC=CC[C@@H]1Cl,0.1
C[C@H]1CC=CC[C@H]1Cl,0.1
ClC1=CCCCCC1,6.3
Cl[C@H]1CC[C@H]2CC[C@H]21,9.7
C=CCCC(Cl)C=C,24.9

isomer,energy
C=C[C@@H]1OC[C@@H](C)[C@@]1(C)F,0.0
C=C[C@@H]1OC[C@H](C)[C@@]1(C)F,1.0
C/C(F)=C(/C)CC/C=C\O,7.7
C=C[C@H](O)[C@](C)(F)C(=C)C,9.4
C=C[C@@H]1OC(C)(C)[C@@]1(C)F,10.9

isomer,energy
CC(=O)C(CCC=N)NCN,0.0
C=C1ONCCCC1NCN,40.8
C#CC(CCCNO)NCN,69.7